Retro-[2+2] cycloaddition, calculated barrier (gas phase, no zero-point energy; closed-shell steps only; machine-learned potential)

barrier in kcal/mol
CC1(C)CPO1 → C=C(C)C.O=P: 37.5 ± 0.4
CCCC1(C)OCN1C → C=O.CCC/C(C)=N/C: 37.9 ± 0.6
CCCC1(C)OCN1C → C=O.CCC/C(C)=N\C: 38.3 ± 0.7
C/N=C1\OC(N)N1N → CN=C=NN.NC=O: 39.2 ± 0.6
CC1(C)OC(C)(C#N)O1 → CC(=O)C#N.CC(C)=O: 39.7 ± 0.6
C[C@H](S)C[C@@H]1COP1 → C=CCC(C)S.O=P: 43.2 ± 0.6
ClCC1=NCC1 → C=C.N#CCCl: 54.2 ± 2.1
C[C@]1(Br)C(=O)CN2CC[C@@]21C → C=C.CC1=NCC(=O)C1(C)Br: 59.6 ± 2.2
CC1(C)CPO1 → C=P.CC(C)=O: 60.8 ± 0.4
CC1=C([C@H](O)N=O)O[C@@H]1C → CC#CC(O)N=O.CC=O: 69.7 ± 0.7
CSC1=CCCC1C1CCC1 → C=C.C=CC1CCC=C1SC: 70.9 ± 2.1
COC1(C(C)O)CCC1 → C=C.C=C(OC)C(C)O: 72.3 ± 2.0